Computed reactions, easiest found (gas phase, no zero-point energy; products apart; from a machine-learned potential)

Reactions of CS(=O)c1ccnc(C(=O)O)n1
* [CH2-][S+](O)c1ccnc(C(=O)O)n1, Ea = 52.9 ± 0.8 kcal/mol, reaction energy 32.9 ± 0.8 kcal/mol
* C=S.O=C(O)c1nccc(=O)[nH]1, Ea = 57.7 ± 0.9 kcal/mol, reaction energy -4.1 ± 0.8 kcal/mol
* CS(=O)c1ccncn1.O=C=O, Ea = 74.7 ± 0.8 kcal/mol, reaction energy -9.3 ± 0.8 kcal/mol
* [CH2-][S+]1OC2CN=C(C(=O)O)N=C21, Ea = 111.8 ± 0.9 kcal/mol, reaction energy 58.8 ± 0.8 kcal/mol

Reactions of C=CC(Cl)CC#CC
* C=C=C(C)C/C=C\Cl, Ea = 38.5 ± 0.6 kcal/mol, reaction energy 1.3 ± 0.6 kcal/mol
* C=C=CCC#CC.Cl, Ea = 71.7 ± 0.6 kcal/mol, reaction energy 30.3 ± 0.6 kcal/mol
* C=CC1(Cl)C/C1=C\C, Ea = 75.7 ± 2.1 kcal/mol, reaction energy 7.6 ± 0.6 kcal/mol
* C=C=CC.C=C=CCl, Ea = 75.7 ± 0.6 kcal/mol, reaction energy 41.7 ± 0.6 kcal/mol
* CC1=C=C[C@H](Cl)[C@@H]1C, Ea = 76.7 ± 2.1 kcal/mol, reaction energy 28.8 ± 0.6 kcal/mol